Easiest reactions found, calculated (electronic energies, gas phase; reactants and products apart; closed-shell steps only; from a machine-learned potential)

# C=C(P)C#CBr.[SiH3]CCCS

| product | barrier (kJ/mol) | reaction energy (kJ/mol) |
|---|---|---|
| [SiH3]CCCSCC(P)=C=CBr | 141 ± 3 | -118 ± 3 |
| PC(=C=CBr)C[SiH2]CCCS | 144 ± 3 | -157 ± 3 |
| CC(P)=C=C(Br)[SiH2]CCCS | 157 ± 3 | -185 ± 3 |

# CC1N=CCS1.N=C(O)CO

| product | barrier (kJ/mol) | reaction energy (kJ/mol) |
|---|---|---|
| C[C@H]1N[C@H](NC(=O)CO)CS1 | 64 ± 3 | -100 ± 3 |
| C[C@H]1N[C@@H](OC(=N)CO)CS1 | 116 ± 3 | -37 ± 3 |
| CC1=N[C@H](N[C@@H](O)CO)CS1 | 170 ± 3 | -62 ± 3 |

# C/N=C(\S)COC(O)CO

| product | barrier (kJ/mol) | reaction energy (kJ/mol) |
|---|---|---|
| C/N=C(\S)CO.O=CCO | 199 ± 3 | 44 ± 3 |
| C=NC(=C)S.OCC(O)O | 402 ± 3 | 72 ± 3 |

# N#COC(=C=C=O)C1CC1

| product | barrier (kJ/mol) | reaction energy (kJ/mol) |
|---|---|---|
| N=C=O.O=C=C=C=C1CC1 | 138 ± 3 | 34 ± 3 |
| C=C/C=C(\C=C=O)OC#N | 220 ± 9 | -82 ± 3 |
| C=CCC(=C=C=O)OC#N | 244 ± 9 | -15 ± 3 |

# FCB1CC2CC=C1CCC2

| product | barrier (kJ/mol) | reaction energy (kJ/mol) |
|---|---|---|
| FB1CC2=CCC(CCC2)C1 | 157 ± 3 | -216 ± 3 |
| C=CC1CCC(=C)B(CF)C1 | 217 ± 3 | -54 ± 3 |
| CCCC1=CCC=CB1CF | 352 ± 3 | -104 ± 3 |

# CC(C)C(=N)C(=O)C(C)(C)O

| product | barrier (kJ/mol) | reaction energy (kJ/mol) |
|---|---|---|
| CC(C)C1(N)OC(C)(C)C1=O | 252 ± 3 | 28 ± 3 |
| CC(C)=C(N)C(=O)C(C)(C)O | 313 ± 3 | 16 ± 3 |
| C=C(C)C(=O)C(=N)C(C)C.O | 315 ± 3 | 72 ± 3 |
| CC(C)C#N.CC(C)O.[C-]#[O+] | 340 ± 3 | 54 ± 3 |
| C.CC(=O)C(=O)C(=N)C(C)C | 385 ± 3 | 67 ± 3 |

# CP1CCCO1.NSC=S

| product | barrier (kJ/mol) | reaction energy (kJ/mol) |
|---|---|---|
| CP1C[C@H]([C@@H](S)SN)CO1 | 269 ± 3 | -58 ± 3 |
| CP1OCC[C@H]1[C@@H](S)SN | 279 ± 3 | -55 ± 3 |

# C=C(C)/C(C)=C(/CN)OCC

| product | barrier (kJ/mol) | reaction energy (kJ/mol) |
|---|---|---|
| CCOC1(CN)CC(C)=C1C | 174 ± 3 | -7 ± 3 |